Calculated reaction energies (gas phase, no zero-point energy; reactants and products apart; machine-learned potential, ±0.9 kcal/mol)

Reactant: CC(=O)OC(=O)CC(F)(F)F.NO
Product: CC(=O)O.NOC(=O)CC(F)(F)F
Reaction energy: -14.1 kcal/mol